Calculated barriers (electronic energies, gas phase)

{"reactant": "N/N=C/C1=C(O)SOC1", "reactions_kcal_mol": [{"product": "NN/C=C1/COSC1=O", "barrier": 4.2, "error": 0.6, "type": "[1,5] hydrogen shift"}, {"product": "N/N=C/C(=C=O)COS", "barrier": 61.2, "error": 0.7}, {"product": "NN1CC12COSC2=O", "barrier": 61.3, "error": 2.1}, {"product": "N/N=C/C1COSC1=O", "barrier": 63.1, "error": 0.7, "type": "[1,3] hydrogen shift"}, {"product": "N.N#CC1=C(O)SOC1", "barrier": 65.0, "error": 0.6, "type": "loss of ammonia"}]}


{"reactant": "CC(=O)NCC(=O)C[O-]", "reactions_kcal_mol": [{"product": "CC(=O)N/C=C(\\[O-])CO", "barrier": 13.8, "error": 0.6, "type": "[1,4] hydrogen shift"}, {"product": "CC(=O)NC/C([O-])=C\\O", "barrier": 39.8, "error": 0.7, "type": "[1,2] hydrogen shift"}, {"product": "CC(=N)[O-].O=C1COC1", "barrier": 41.6, "error": 0.6}]}


{"reactant": "CC(=O)C([O-])[Si](C)(C)C", "reactions_kcal_mol": [{"product": "[CH2-][Si](C)(C)C(O)C(C)=O", "barrier": 16.4, "error": 0.6, "type": "[1,4] hydrogen shift"}, {"product": "C=C([O-])C(O)[Si](C)(C)C", "barrier": 17.2, "error": 0.6, "type": "[1,4] hydrogen shift"}, {"product": "C/C([O-])=C(\\O)[Si](C)(C)C", "barrier": 40.4, "error": 0.6, "type": "[1,2] hydrogen shift"}]}